Lowest calculated barriers found (gas phase, electronic energies; reactants and products apart; closed-shell steps only)

reaction, barrier, reaction energy (kJ/mol)
CCc1c(N)sc(C)c1C -> C.C=C1C(=N)SC(C)=C1C | 300 ± 3 | 88 ± 3
CCc1c(N)sc(C)c1C -> CC/C(C=N)=C(\C)C(C)=S | 307 ± 3 | 125 ± 3
CCc1c(N)sc(C)c1C -> CCC1C(=N)SC(C)=C1C | 318 ± 3 | 24 ± 3
COC(Cl)ON.CON=C=N -> CONC(=N)C(Cl)(OC)ON | 287 ± 3 | -119 ± 3
C=CCC(CS)C1(F)CC1 -> C[C@H]1C[C@H](C2(F)CC2)CS1 | 208 ± 3 | -87 ± 3
C=CCC(CS)C1(F)CC1 -> C[C@H]1C[C@@H](C2(F)CC2)CS1 | 210 ± 3 | -88 ± 3
C=CCC(CS)C1(F)CC1 -> C=CCC(CS)=C1CC1.F | 297 ± 3 | 89 ± 3
C=CCC(CS)C1(F)CC1 -> C=CC[C@H](CS)[C@@H](F)C=C | 309 ± 3 | -24 ± 3
C=CCC(CS)C1(F)CC1 -> FC1(C2CCCSC2)CC1 | 321 ± 3 | -72 ± 3
C=CCC(CS)C1(F)CC1 -> C=CCC(=C)C1(F)CC1.S | 327 ± 3 | 86 ± 3
C=CCC(CS)C1(F)CC1 -> C=CCC(CS)C1=CC1.F | 335 ± 3 | 155 ± 3
C=CCC(CS)C1(F)CC1 -> C=CCCC1(F)CC1.C=S | 345 ± 3 | 114 ± 3
C=CCC(CS)C1(F)CC1 -> C=CC/C(=C/S)C1(F)CC1.[H][H] | 373 ± 9 | 148 ± 3
CC(C)=NS.O=C1CNO1 -> CC(C)(N=S)C1(O)CNO1 | 186 ± 3 | 75 ± 9